Computed activation energies (electronic energies, gas phase; relative to separate molecules; closed-shell steps only)

Start: CCN(CCl)C(O)(F)Cl

| product | barrier (eV) | kind |
|---|---|---|
| CCN(CCl)C(=O)F.Cl | 0.56 ± 0.03 | loss of hydrogen chloride |
| CCN(CCl)C(=O)Cl.F | 1.24 ± 0.03 | loss of hydrogen fluoride |
| CCNCCl.O=C(F)Cl | 1.75 ± 0.03 |  |
| CC/[N+]([CH-]Cl)=C(\O)Cl.F | 2.28 ± 0.03 | loss of hydrogen fluoride |
| C=NC(O)(F)Cl.CCCl | 3.43 ± 0.03 |  |
| C=C.OC(F)(Cl)NCCl | 3.45 ± 0.03 | loss of ethylene |

Start: O=C1N=C=C(Cl)C2C(=O)N12

| product | barrier (eV) | kind |
|---|---|---|
| N#C/C(Cl)=C/C(=O)N=C=O | 0.78 ± 0.03 |  |

Start: CS/C(Cl)=N/N(C)O

| product | barrier (eV) | kind |
|---|---|---|
| CN=O.CSC(=N)Cl | 2.10 ± 0.02 |  |
| C/N=N/C(O)(Cl)SC | 2.12 ± 0.03 | [1,3] shift of a group |
| C=N/N=C(\Cl)SC.O | 2.29 ± 0.02 | loss of water |
| CN(O)N(C)C(=S)Cl | 2.74 ± 0.02 | [1,3] shift of a group |

Start: CCC(O)CN[SiH3]

| product | barrier (eV) | kind |
|---|---|---|
| CCC1CN[SiH2]O1.[H][H] | 1.70 ± 0.02 | loss of hydrogen |
| CC/C=C/N[SiH3].O | 3.12 ± 0.02 | loss of water |
| C/C=C/CN[SiH3].O | 3.22 ± 0.02 | loss of water |
| CCCC=O.N[SiH3] | 3.38 ± 0.02 |  |
| C=C(O)CC.N[SiH3] | 3.60 ± 0.02 |  |
| CCC=O.CN[SiH3] | 4.16 ± 0.02 |  |
| C=N[SiH3].CCCO | 4.66 ± 0.02 |  |

Start: CON(C)CC(C)OCO

| product | barrier (eV) | kind |
|---|---|---|
| C=O.CON(C)CC(C)O | 2.13 ± 0.03 | loss of formaldehyde |
| C=NCC(C)OCO.CO | 2.80 ± 0.03 | loss of methanol |
| CN[C@@H]1OCO[C@H]1C.CO | 3.14 ± 0.03 | loss of methanol |
| C=CCN(C)OC.OCO | 3.19 ± 0.03 |  |
| C/C=C/N(C)OC.OCO | 3.23 ± 0.03 |  |

Start: N#CC(Cl)(Cl)/C(F)=C(/O)Cl

| product | barrier (eV) | kind |
|---|---|---|
| Cl.N#C/C(Cl)=C(/F)C(=O)Cl | 1.69 ± 0.03 | loss of hydrogen chloride |
| [NH+]#CC(Cl)(Cl)/C(F)=C(/[O-])Cl | 2.18 ± 0.03 | [1,6] hydrogen shift |
| Cl.N#CC(Cl)(Cl)C(F)=C=O | 2.51 ± 0.03 | loss of hydrogen chloride |
| N#CC(Cl)(Cl)C(F)C(=O)Cl | 3.21 ± 0.03 |  |

Start: CCNC12N=[PH]1N2.SC1CC=CO1

| product | barrier (eV) | kind |
|---|---|---|
| CCNC12N=P1(C1CCC(S)O1)N2 | 1.35 ± 0.04 | addition |

Start: CC1=NCC(N)CO1

| product | barrier (eV) | kind |
|---|---|---|
| C=CN.C=NC(C)=O | 2.37 ± 0.03 | retro-[4+2] cycloaddition |
| CC1=NCC(CO)N1 | 2.40 ± 0.02 |  |
| CC1=NC=CCO1.N | 2.93 ± 0.02 | loss of ammonia |
| C=C1NCC(N)CO1 | 2.93 ± 0.02 | [1,3] hydrogen shift |
| CC1=NCC=CO1.N | 3.07 ± 0.02 | loss of ammonia |
| C=NC(C)OCC=N | 3.16 ± 0.02 |  |
| C/C=N/CC(N)C=O | 3.49 ± 0.03 |  |
| C/N=C(/C)OCC=N | 4.55 ± 0.02 |  |
| CO/C(C)=N\CC=N | 4.67 ± 0.02 |  |

Start: C=C(C)P(C)Br.CSS/C=C/O

| product | barrier (eV) | kind |
|---|---|---|
| CSSC(C=O)C(C)(C)P(C)Br | 1.27 ± 0.04 | addition |
| CSS/C=C/OC(C)(C)P(C)Br | 1.98 ± 0.04 | addition |

Start: CN(O)C1=NSCNC1

| product | barrier (eV) | kind |
|---|---|---|
| C=C(N=S)N(C)O.C=N | 2.72 ± 0.09 | retro-[4+2] cycloaddition |
| C/N=C1/CNC[S+]=N1.[OH-] | 2.73 ± 0.09 | dissociation |
| CN(O)C(=N)CNC=S | 3.19 ± 0.03 |  |
| C=NCC(N=S)N(C)O | 3.44 ± 0.03 |  |
| C=[NH+]CSN=C=NC.[OH-] | 3.59 ± 0.09 | loss of hydroxide |

Start: NNC1=NCNC1N

| product | barrier (eV) | kind |
|---|---|---|
| N=C/C(=N\CN)NN | 2.33 ± 0.02 |  |
| N.NNC1=NCN=C1 | 2.54 ± 0.02 | loss of ammonia |
| N/N=C1/NCNC1N | 2.55 ± 0.02 | [1,3] hydrogen shift |
| N.NNc1c[nH]cn1 | 3.01 ± 0.02 | loss of ammonia |
| NN[C@@]12NCN[C@@H]1N2 | 3.25 ± 0.02 |  |
| C=NC(N)C(=N)NN | 3.45 ± 0.03 |  |

Start: BCc1c(N=O)ccn1C

| product | barrier (eV) | kind |
|---|---|---|
| C=C1[BH2-][N+](C)=CC=C1N=O | 2.66 ± 0.03 |  |